Isomers, calculated energies in kJ/mol (electronic energies, gas phase; best shapes found; machine-learned potential, ±3 kJ/mol)

CCCC1CCCC=C1C#N ≈ CCCC1C=C(C#N)CCC1 < CCCC1CCCC2=C1C2=N
0, 0, 232

C/C=C\CSC(=O)F < C[C@@H]1C[C@@H]1SC(=O)F < C/C=C\COC(F)=S
0, 26, 79

C=C(N=C=C(C)/C=N/C)PC < C/N=C/C=C=NC1(PC)CC1 < CC/C(=N\C#C/C=N/C)PC < CC/C(NC#C/C=N/C)=P\C
0, 29, 39, 52

CCC1NC(=O)NC1=O < NC(=O)C1CCC(=O)N1 < NC(=O)C1CCC(O)=N1 < CCC(N=C=O)C(N)=O < N=C(O)C1CCC(=O)N1 < N/C(O)=C1/CCC(=O)N1 < NC(=O)C1CC=C(O)N1 < NC(=O)C(N)CC=C=O
0, 22, 61, 67, 69, 122, 127, 168